[1,5] shift of a group: 6 computed examples (gas phase, no zero-point energy; closed-shell steps only; from a machine-learned potential, ±0.03 eV)

(reaction energy; eV)
C/C(CO)=C(/F)C#CF>>C=C(C)C(F)=C=C(O)F  -0.99
C/C=C/n1cccc1>>C/C=C/C1C=CC=N1  0.56
CC/C=C(/B(C)C)C(=O)F>>C=C/C(B(C)C)=C(/F)OC  1.43
CCN=C=NC=O>>CCO/C=N\C#N  0.17
C/C(=N/C#N)C1CC1>>CC1=CCCN=C=N1  0.47
CC1=C(Cl)N=CCCC1O>>CC1=CCCC(O)N=C1Cl  -0.31